Calculated relative energies of isomers, eV (electronic energies, gas phase; best shapes found; from a machine-learned potential)

| isomer | energy |
|---|---|
| C=CC/C=C(\F)C#CBr | 0.00 |
| F/C(C#CBr)=C\C1CC1 | 0.18 ± 0.03 |
| CCC=C=C(F)C#CBr | 0.59 ± 0.03 |
| FC(=C=CBr)[C@@H]1[C@H]2C[C@H]21 | 0.99 ± 0.03 |

| isomer | energy |
|---|---|
| C=CC1=NCCSC1 | 0.00 |
| C=C=C1CSCCN1 | 0.80 ± 0.02 |
| C=CC(=C)NCC=S | 0.90 ± 0.02 |
| C=C=C(CS)NC=C | 1.44 ± 0.02 |
| C=C=C(CSC)N=C | 1.55 ± 0.02 |

| isomer | energy |
|---|---|
| CC(C=O)C(C)(C)NN | 0.00 |
| C=C(CO)C(C)(C)NN | 0.56 ± 0.03 |
| CC(C)(NN)C1(C)CO1 | 0.83 ± 0.03 |

| isomer | energy |
|---|---|
| C[C@H]1C=CCO[C@H]1Cl | 0.00 |
| C[C@H](Cl)[C@H]1C=CCO1 | 0.12 ± 0.02 |
| CC(/C=C\CO)=C/Cl | 0.70 ± 0.02 |
| C[C@H]1C[C@H]2CO[C@]21Cl | 1.03 ± 0.02 |

| isomer | energy |
|---|---|
| COC(=S)/C(C)=N\P | 0.00 |
| CO[PH2]=NC(C)=C=S | 0.47 ± 0.03 |
| CO[N+](=P)/C(C)=C/[S-] | 2.19 ± 0.09 |
| CON(P)C(C)=C=S | 2.51 ± 0.03 |

| isomer | energy |
|---|---|
| C[C@H](Cl)[C@@H]1SNC1=O | 0.00 |
| C[C@H](Cl)[C@H]1NOC1=S | 1.83 ± 0.02 |
| C[C@H](Cl)[C@H]1ONC1=S | 2.05 ± 0.02 |
| C[C@H](Cl)[C@@H]1S[C@]12NO2 | 2.59 ± 0.02 |